Calculated start, saddle point and product (gas phase, no zero-point energy; from a machine-learned potential, ±0.02 eV)

CC1=C(N)CC1=N → C=C(N)C(C)=C=N (ring opening)

Start (Å)
C 1.62 0.30 -1.00
C 0.40 0.19 -0.16
C -0.70 -0.60 -0.14
N -1.18 -1.61 -0.92
C -1.36 0.07 1.05
C -0.10 0.94 1.00
N 0.24 1.91 1.75
H 2.48 0.59 -0.39
H 1.86 -0.65 -1.47
H 1.51 1.05 -1.78
H -0.53 -2.07 -1.54
H -1.86 -2.22 -0.51
H -1.46 -0.55 1.94
H -2.29 0.59 0.84
H 1.14 2.29 1.45

Saddle point (Å), 1.62 eV above the start
C 1.76 -0.13 -0.70
C 0.47 0.15 -0.00
C -0.77 -0.51 -0.05
N -1.29 -1.15 -1.14
C -1.49 -0.19 1.12
C 0.18 1.14 0.90
N 0.30 2.23 1.49
H 2.60 0.13 -0.06
H 1.85 -1.19 -0.95
H 1.86 0.44 -1.63
H -0.73 -1.25 -1.97
H -2.01 -1.84 -1.00
H -1.05 -0.46 2.07
H -2.57 -0.11 1.10
H 0.71 2.97 0.93

Product (Å), 0.47 eV from the start
C 1.62 -0.25 -0.74
C 0.47 0.26 0.09
C -0.87 -0.37 -0.01
N -1.19 -0.85 -1.28
C -1.73 -0.40 1.02
C 0.65 1.28 0.90
N 0.86 2.13 1.75
H 2.55 0.24 -0.45
H 1.75 -1.33 -0.60
H 1.47 -0.06 -1.81
H -0.41 -1.21 -1.80
H -1.96 -1.50 -1.28
H -1.45 0.02 1.98
H -2.71 -0.82 0.91
H 0.75 3.09 1.44

Bond lengths, start to saddle to product (Å; atoms in order): C5–C6 1.53, 2.15, 2.91


[NH3+]CC(=O)O → NCC(O)=[OH+] ([1,4] hydrogen shift)

Start (Å)
C -0.28 -0.49 -0.41
N 0.73 -1.05 0.54
C -0.22 1.02 -0.22
O 0.62 1.51 0.49
O -1.14 1.63 -0.92
H -1.27 -0.88 -0.21
H 0.00 -0.75 -1.43
H 1.27 -0.23 0.88
H 1.35 -1.73 0.11
H 0.28 -1.49 1.34
H -1.06 2.59 -0.80

Saddle point (Å), 1.73 eV above the start
C -0.83 -0.70 -0.30
N 0.64 -0.85 -0.03
C -0.13 0.57 -0.11
O -0.19 1.27 1.04
O 0.16 1.25 -1.20
H -1.45 -1.06 0.50
H -1.12 -0.97 -1.30
H 0.40 0.96 1.73
H 1.23 -1.07 -0.82
H 0.91 -1.30 0.84
H 0.66 2.05 -0.97

Product (Å), 1.29 eV from the start
C -0.58 -0.64 -0.32
N 0.63 -1.38 -0.04
C -0.13 0.76 -0.02
O -0.21 1.15 1.19
O 0.37 1.43 -0.98
H -1.42 -0.90 0.33
H -0.90 -0.70 -1.36
H 0.20 2.01 1.39
H 0.97 -1.89 -0.84
H 0.56 -1.98 0.76
H 0.78 2.28 -0.74

Changing bonds at start, saddle and product (Å; atoms numbered as listed): N2–H8 1.04, 2.54, 3.70; O4–H8 1.91, 0.96, 0.97


C=C(F)/C(=N\C)[SiH2]OC → C=N/C([SiH2]OC)=C(\C)F ([1,5] hydrogen shift)

Start (Å)
C 2.35 1.84 0.23
C 1.59 0.88 0.76
F 1.95 0.38 1.97
C 0.43 0.14 0.23
N -0.47 0.57 -0.57
C -0.46 1.94 -1.06
Si 0.22 -1.65 0.82
O -0.74 -2.49 -0.20
C -2.13 -2.27 -0.33
H 3.22 2.19 0.76
H 2.12 2.25 -0.74
H -0.09 2.65 -0.32
H 0.17 2.00 -1.95
H -1.47 2.21 -1.35
H 1.52 -2.32 0.83
H -0.38 -1.61 2.17
H -2.61 -2.20 0.65
H -2.32 -1.35 -0.88
H -2.55 -3.12 -0.87

Saddle point (Å), 1.54 eV above the start
C 1.89 2.10 0.19
C 1.65 0.75 0.51
F 2.26 0.28 1.62
C 0.53 0.00 0.12
N -0.51 0.61 -0.46
C -0.34 1.84 -1.03
Si 0.19 -1.71 0.82
O -0.78 -2.55 -0.18
C -2.17 -2.29 -0.32
H 2.43 2.66 0.95
H 2.17 2.36 -0.82
H 0.55 2.42 -0.15
H 0.37 1.93 -1.84
H -1.26 2.38 -1.19
H 1.45 -2.46 0.91
H -0.45 -1.55 2.14
H -2.66 -2.23 0.65
H -2.34 -1.36 -0.86
H -2.61 -3.12 -0.88

Product (Å), -0.21 eV from the start
C 1.93 2.29 0.40
C 1.58 0.85 0.58
F 2.60 0.16 1.16
C 0.45 0.20 0.34
N -0.69 0.86 -0.19
C -0.64 1.29 -1.38
Si 0.16 -1.59 0.80
O -0.79 -2.31 -0.32
C -2.21 -2.18 -0.35
H 2.29 2.69 1.35
H 2.73 2.40 -0.33
H 1.06 2.85 0.08
H 0.24 1.15 -2.02
H -1.50 1.80 -1.79
H 1.43 -2.32 0.82
H -0.53 -1.64 2.11
H -2.62 -2.18 0.66
H -2.50 -1.26 -0.85
H -2.61 -3.03 -0.90

Bond lengths, start to saddle to product (Å; atoms in order): C6–H12 1.09, 1.38, 2.73; C1–H12 2.63, 1.42, 1.09